Computed reactions, easiest found (gas phase, electronic energies; reactants and products apart; closed-shell steps only)

reaction, barrier, reaction energy (kcal/mol)
CC1(C)ON2CC1C2>>C=C(C)C1CN(O)C1  64 ± 1  0 ± 1
CC1(C)ON2CC1C2>>C1=CNC1.CC(C)=O  64 ± 1  -14 ± 1
CC(O)CPO.O=C1C2CNN12>>C[C@@H](O)CP(O)O[C@@H]1[C@@H]2CNN12  30 ± 1  -49 ± 1
CSCC1(O)COCSN1O>>CSCC(=O)COCSNO  51 ± 1  7 ± 1
CSCC1(O)COCSN1O>>CSCC(O)(COCS)N=O  59 ± 1  13 ± 1
CSCC1(O)COCSN1O>>CSCC1(O)COCN1SO  66 ± 2  -30 ± 1
CSCC1(O)COCSN1O>>CS/C=C(/O)COCSNO  68 ± 1  15 ± 1
C/C(=C\O)OCN>>C=N.CC(=O)CO  38 ± 1  4 ± 1
C/C(=C\O)OCN>>C/C(O)=C\O.C=N  53 ± 1  18 ± 1
C/C(=C\O)OCN>>C=C(C=O)OCN.[H][H]  69 ± 1  23 ± 1
CN(O)C/C=C(\N)CO>>CN(O)CCC1(N)CO1  50 ± 1  10 ± 1
CN(O)C/C=C(\N)CO>>C/N=C/C=C(\N)CO.O  58 ± 1  -32 ± 1
CN(O)C/C=C(\N)CO>>C=NC/C=C(\N)CO.O  59 ± 1  -19 ± 1
CN(O)C/C=C(\N)CO>>C=CC(N)CO.CN=O  59 ± 1  29 ± 1
CN(O)C/C=C(\N)CO>>CN1C[C@@H]([C@H](N)CO)O1  84 ± 1  14 ± 1
CN(O)C/C=C(\N)CO>>C=CC(N)(CO)ONC  95 ± 2  6 ± 1
S=C=C=C1C(=S)C2OCN12>>S=C1C=[O+]CN=C1C#C[S-]  23 ± 1  -16 ± 2
S=C=C=C1C(=S)C2OCN12>>C=O.S=C=C=C1N=CC1=S  41 ± 1  7 ± 1
COCC1=C(C)NC1>>C=C(COC)C(C)=N  31 ± 1  -20 ± 1
COCC1=C(C)NC1>>C=C1CNC1(C)OC  56 ± 1  -7 ± 1
COCC1=C(C)NC1>>[CH2-]C1=C(COC)C[NH2+]1  78 ± 1  48 ± 1
CC1=C=C2[C@@H](CO1)[C@H]2O>>C=CC(O)C#CC(C)=O  10 ± 1  -43 ± 1
CC1=C=C2[C@@H](CO1)[C@H]2O>>CC1=C2/C(=C\O)C2CO1  13 ± 1  -13 ± 1
CC1=C=C2[C@@H](CO1)[C@H]2O>>C=O.CC#CC1=CC1O  40 ± 1  11 ± 1